Isomers by computed energy, kJ/mol (gas phase, no zero-point energy; best shapes found; ±2 kJ/mol)

isomer,energy
CC1OC(Cl)=CC1=N,0
CC1O/C(=C/Cl)C1=N,105
CC(O)C(=N)C#CCl,149

isomer,energy
O=C1CCNC(=S)S1,0
O=C(S)CCN=C=S,42
S=C1CCNC(=S)O1,60
S=C1CCN=C(S)O1,88
S=C1NCC=C(S)O1,93
O=C(S)NCC=C=S,106
C=CC(=S)OC(=N)S,159
C=NC(=S)OC(C)=S,165
C=NC(=S)OC(=C)S,205

isomer,energy
ClC1CCCN1,0
ClC1CCNC1,23
NCC/C=C/Cl,74
ClCC1CCN1,102

isomer,energy
CSBC(C)/C=C/O,0
CS[C@H]1[C@H](C)B[C@H]1O,139
B[C@@H](O)[C@H](C=C)SC,167
C[SH+]C1[BH-](C=O)C1C,215

isomer,energy
C=C1NCC1=S,0
C=NC(C)=C=S,6
C=C1N[C@H]2S[C@@H]12,24
C#CC(=S)CN,42
C=C1[C]SCN1,83
C=C1N2CC12S,134
C1SC2=C1NC2,165

isomer,energy
O/C(F)=C1/CSC=N1,0
N#CC(O)(F)CC=S,43
O=C(F)/C=N\C1CS1,48
C=CSC(O)(F)C#N,73
[O-]C(F)=C=[NH+]C1CS1,164
OC(F)=C=NC1CS1,212

isomer,energy
C=C=C1CCC(C(=O)O)C1,0
C=C=C1CCC(=C(O)O)C1,109
C=C1O[C@H](O)[C@H]2C=C1CC2,235

isomer,energy
N#CCNC1CCCS1,0
CCCN(C=S)CC#N,22
CCCSC1N=CC=N1,46
CCCS/C=N/CC#N,46
N#CC/N=C/CCCS,61

isomer,energy
BCC(=O)N(C)C(S)N=C,0
B/C=C1\ON(C)C(S)N1C,118
B/C=C1\O[NH+](C)C([S-])N1C,189
BCC1=[N+](C)C([S-])N(C)O1,191
B/C=C1\ON(C)C([S-])[NH+]1C,242

isomer,energy
C=C1SPCC1=O,0
C=C1SP=C1CO,95
C=C1SPC12CO2,177
C=C1SC12COP2,190
S=C1CPC12CO2,219